Calculated relative energies of isomers, kcal/mol (gas phase, no zero-point energy; best shapes found)

isomer,energy
CC[C@H]1C[C@H](C(C)=O)N=C1N,0.0
CC[C@H]1C[C@H](C(C)=O)NC1=N,3.7 ± 0.8
CCC1=C(N)NC(C(C)=O)C1,12.5 ± 0.8
CCCCC(N=C=N)C(C)=O,21.1 ± 0.8
CC[C@@]12C[C@H](C(C)=O)N1[C@H]2N,48.3 ± 0.8

---

isomer,energy
CB1CO[SiH2]C(=O)SN1,0.0
CB(C=O)NSC(=O)[SiH3],38.3 ± 0.6
CB(C=O)NSC(O)=[SiH2],70.8 ± 0.6
CB(C=O)[N+]#[SH]=C([O-])[SiH3],83.6 ± 0.6

---

isomer,energy
CC1=C(O)CCC1CN,0.0
CCC(CN)C(C)=C=O,13.0 ± 0.6
CCC1C[NH2+]C([O-])=C1C,14.9 ± 0.6
CCC1(CN)C(C)=C1O,48.5 ± 0.6

---

isomer,energy
C=C1SC=CC1CC=O,0.0
C=COCc1cccs1,0.2 ± 0.6
C=CO/C=C1\C=CCS1,14.7 ± 0.6
C=CO/C=C\C=C/C=S,28.9 ± 0.6

---

isomer,energy
O=CN[SiH2]O/C=N/S,0.0
C1=N\SNCO[SiH2]O/1,2.1 ± 2.1
S/N=C1\OCN[SiH2]O1,11.0 ± 2.1
C1=N\SOCN[SiH2]O/1,16.8 ± 2.1
S=NC1OCN[SiH2]O1,38.3 ± 2.1

---

isomer,energy
O=CCCF,0.0
C=COCF,12.2 ± 0.4
FCC1CO1,23.2 ± 0.4

---

isomer,energy
CC(=O)CCO/C=C\C#N,0.0
C=C1CCOCC(C#N)O1,14.3 ± 0.7
CC(=O)CCOC=C=C=N,35.8 ± 0.7

---

isomer,energy
C=COCC#N,0.0
C=C=NCC=O,11.0 ± 0.4
O=CCC1=NC1,20.0 ± 0.4
C=C=NC1CO1,29.9 ± 0.4

---

isomer,energy
CS(=O)CO/C=C/c1ccc(Cl)cc1,0.0
[CH2-][S+]1COC(Cc2ccc(Cl)cc2)O1,10.8 ± 1.0
[CH2-][S+]1COCC(c2ccc(Cl)cc2)O1,18.8 ± 1.0

---

isomer,energy
CC1CCCO1,0.0
C=COCCC,15.5 ± 0.2
C[C@H]1CO[C@@H]1C,17.0 ± 0.2